Calculated reactions, lowest barriers found (gas phase, electronic energies; reactants and products apart; ±2 kJ/mol)

Reactant: C=CC(=O)OC.N
Product: C=CC(N)(O)OC
Barrier: 186 kJ/mol
Reaction energy: 32 kJ/mol

Reactant: C=CC(=O)OC.N
Product: C=CC(N)=O.CO
Barrier: 199 kJ/mol
Reaction energy: 18 kJ/mol

Reactant: C=CC(=O)OC.N
Product: COC(=O)C(C)N
Barrier: 225 kJ/mol
Reaction energy: -69 kJ/mol

Reactant: C=CC(=O)OC.N
Product: CO[C@]1(N)O[C@H]1C
Barrier: 324 kJ/mol
Reaction energy: 76 kJ/mol